Computed reactions, easiest found (electronic energies, gas phase; products apart; machine-learned potential, ±0.6 kcal/mol)

Start: Br[C@H]1C2=C[C@H]1OCO2
→ C=O.O=C1C=CC1Br: ΔE -47.9 kcal/mol; Ea = 3.3 kcal/mol
→ Br/C=C1/C=COCO1: ΔE -73.9 kcal/mol; Ea = 10.4 kcal/mol